Addition: 11 computed examples (electronic energies, gas phase; relative to separate molecules; ±3 kJ/mol)

barrier in kJ/mol
CSC(C)=C=O.c1ccncc1>>C=C(SC)C(=O)C1C=NC=CC1  214
C=P.NC(=O)CC=C=O>>N=C(CC=C=O)OCP  131
COC1(S)CN1.Cl/N=C\C1OO1>>CO[C@@]1(S[C@@H](NCl)C2OO2)CN1  155
C[Si](C)(C)CC=C=O.c1ccncc1>>C[Si](C)(C)CC(=C=O)C1C=CCC=N1  204
BO.CC#CC(C)=C=O>>BOC(=O)C(C)C#CC  181
C=C=C(S)C=C.C=CCC>>C#CC(S)(C=C)CCCC  163
C=CCCC=C=O.P>>C=CCC/C=C(/O)P  160
C#N.C=CCCC=C=O>>N=CC/C=C/CC=C=O  149
C=CSC(O)S.CC=C=C(F)S>>C=CS[C@@H](S)O[C@H](C)/C=C(\F)S  194
O=C=CC[SiH3].Oc1ccccc1>>O=C(CC[SiH3])Oc1ccccc1  148
C#N.O=C=CCCCO>>C=NC(=O)/C=C/CCO  183